Computed reactions, easiest found (gas phase, electronic energies; products apart, ions in contact; closed-shell steps only; machine-learned potential)

CC(=O)C/C=C\CO[N+](=O)[O-]

| product | barrier (kcal/mol) | reaction energy (kcal/mol) |
|---|---|---|
| CC(=O)C/C=C\C=O.O=NO | 44.2 ± 0.8 | -21.6 ± 0.8 |

CCC(=N)C1=C=C[SiH2]CB1

| product | barrier (kcal/mol) | reaction energy (kcal/mol) |
|---|---|---|
| CCC1=[NH+][BH-]2C[SiH2]C=C=C21 | 34.1 ± 0.7 | -2.2 ± 0.7 |

NC(=O)/C=C\COO

| product | barrier (kcal/mol) | reaction energy (kcal/mol) |
|---|---|---|
| N/C(O)=C/C=C/OO | 38.9 ± 0.6 | 18.1 ± 0.6 |
| N=C(O)/C=C\COO | 45.6 ± 0.6 | 12.1 ± 0.6 |
| NC(=O)CC1COO1 | 64.0 ± 0.6 | 3.8 ± 0.6 |
| NC(O)=C=CCOO | 65.2 ± 0.6 | 39.9 ± 0.6 |

CNC(/C=C(/S)Cl)CO

| product | barrier (kcal/mol) | reaction energy (kcal/mol) |
|---|---|---|
| C[NH2+]C(/C=C(/[S-])Cl)CO | 43.7 ± 0.6 | 13.2 ± 0.6 |
| C[NH2+]C(C=C=S)CO.[Cl-] | 47.2 ± 0.6 | 10.0 ± 0.6 |
| C=O.CN/C=C/C(S)Cl | 49.2 ± 0.6 | 16.1 ± 0.6 |
| CNC(C=C=S)CO.Cl | 52.0 ± 0.6 | 18.2 ± 0.6 |
| CNC(CO)CC(=S)Cl | 55.8 ± 0.6 | -4.6 ± 0.6 |

C=C(N)C(C)C#CC

| product | barrier (kcal/mol) | reaction energy (kcal/mol) |
|---|---|---|
| C=C=N.CC=C=CC | 65.6 ± 0.6 | 31.8 ± 0.6 |
| C=C1NC(C)=CC1C | 86.6 ± 0.6 | -27.0 ± 0.6 |

CSN(C)CC#CO

| product | barrier (kcal/mol) | reaction energy (kcal/mol) |
|---|---|---|
| CSN(C)CC=C=O | 32.3 ± 0.7 | -31.4 ± 0.6 |
| CS[NH+](C)CC#C[O-] | 40.5 ± 0.6 | 13.3 ± 0.6 |
| C.CN([S-])C=C=C=[OH+] | 62.1 ± 2.1 | 10.0 ± 0.6 |